Calculated reactions, lowest barriers found (electronic energies, gas phase; products apart; machine-learned potential)

From C=C=NCCC1CO1
1. C=CC1CO1.CC#N; ΔE -8.6 ± 0.6 kcal/mol; barrier 39.6 ± 0.6 kcal/mol
2. C=C=NCCCC=O; ΔE -22.2 ± 0.6 kcal/mol; barrier 61.4 ± 2.1 kcal/mol
3. C=C=NC/C=C/CO; ΔE -9.4 ± 0.6 kcal/mol; barrier 62.3 ± 0.6 kcal/mol
4. C1CC2COCC2=N1; ΔE -41.0 ± 0.6 kcal/mol; barrier 63.0 ± 2.1 kcal/mol
5. C=C1CO1.C=CN=C; ΔE 27.0 ± 0.6 kcal/mol; barrier 63.6 ± 0.6 kcal/mol
6. OCC1C=C=NCC1; ΔE -1.7 ± 0.6 kcal/mol; barrier 63.9 ± 0.6 kcal/mol